Partners for O=C/C=C\O: lowest computed barriers found (gas phase, no zero-point energy; relative to separate molecules; products apart, ions in contact; ±0.5 kcal/mol)

barrier and reaction energy in kcal/mol
dimethylborane → CB(C)C(C=O)CO   -5   -29
nitrone → CN1C[C@@H](C=O)[C@@H](O)O1   2   -33
N,N-dimethylvinylamine → CC=[N+](C)C.O=C/C=C\[O-]   5   -1
phosphaethene → OC1C=COPC1   9   -44
cyclopentadiene → O=C[C@@H]1[C@H](O)[C@H]2C=C[C@@H]1C2   11   -23
formonitrile oxide → O=C/C=C/O.[C-]#[N+]O   13   12
hydrogen sulfide → O/C=C\C(O)S   20   -10
isoprene → C=CC(C)(C)C(C=O)C=O   26   -22